Substituent effects on [R]NC(=O)NCF ([1,3] hydrogen shift), calculated (gas phase, no zero-point energy; lowest routes found; ±0.6 kcal/mol)

R = methoxycarbonyl: COC(=O)NC(=O)NCF → COC(=O)N/C(O)=N\CF

| R | barrier (kcal/mol) | reaction energy (kcal/mol) |
|---|---|---|
| chloromethyl | 47.4 | +15.7 |
| H | 46.0 | +14.2 |
| aminomethyl | 47.4 | +18.1 |
| cyclopropyl | 46.8 | +16.1 |
| methoxycarbonyl | 46.9 | +14.1 |